Lowest calculated barriers found (gas phase, electronic energies; products apart; closed-shell steps only)

{"reactant": "CCCS/C(C)=C(\\C)CCl", "reactions_kcal_mol": [{"product": "C=CC.CC(=S)C(C)CCl", "barrier": 47.0, "reaction_energy": 19.8, "error": 0.7, "type": "loss of propene"}, {"product": "C=C(CCl)C(C)=S.CCC", "barrier": 68.6, "reaction_energy": 18.4, "error": 2.1}, {"product": "C=C=C(C)CCl.CCCS", "barrier": 85.5, "reaction_energy": 36.0, "error": 0.7}, {"product": "C=C.CS/C(C)=C(\\C)CCl", "barrier": 88.4, "reaction_energy": 26.9, "error": 2.1, "type": "loss of ethylene"}]}

{"reactant": "CC[C@@]1(OC)C[C@H]1C", "reactions_kcal_mol": [{"product": "C=CCC(CC)OC", "barrier": 76.9, "reaction_energy": -3.7, "error": 2.0}, {"product": "C=CC(C)(CC)OC", "barrier": 78.4, "reaction_energy": -5.7, "error": 2.0}]}